Calculated reaction path (gas phase, no zero-point energy; machine-learned potential, ±1.2 kcal/mol)

N#CNC=C=N → N#C/C=[NH+]\[C-]=N ([1,6] hydrogen shift)

Start (Å)
N -1.71 -0.53 -1.86
C -0.89 -0.88 -1.11
N 0.02 -1.28 -0.21
C 0.36 -0.38 0.85
C 0.50 0.91 0.63
N 0.71 2.09 0.40
H 0.78 -1.82 -0.61
H 0.44 -0.79 1.84
H -0.11 2.69 0.42

Saddle point (Å), 35.1 kcal/mol above the start
N -1.28 0.47 -1.20
C -0.64 -0.49 -0.90
N 0.25 -1.14 -0.17
C 0.54 -0.41 1.03
C 0.51 0.93 0.76
N 0.34 1.91 0.11
H 0.83 -1.86 -0.56
H 0.27 -0.83 1.98
H -0.74 1.43 -0.73

Product (Å), 28.7 kcal/mol from the start
N -1.19 0.38 -1.64
C -0.91 -0.59 -0.92
N 0.15 -0.97 -0.12
C 0.59 -0.30 0.98
C 0.38 1.08 1.07
N 0.23 2.23 1.15
H 0.35 -1.96 -0.15
H 0.91 -0.87 1.83
H -0.42 1.02 -1.86

Bond lengths, start to saddle to product (Å; atoms in order): N6-H9 1.02, 1.44, 3.31; N1-H9 4.26, 1.20, 1.02